[1,3] shift of a group, calculated (gas phase, no zero-point energy; closed-shell steps only; machine-learned potential)

(reaction energy, barrier; kJ/mol)
- CO[C@H](C)[C@@]1(N)CC1=O → C=C1O[C@@]1(N)[C@@H](C)OC: -7 ± 3, 51 ± 3
- C=C=CC[Si](C)(F)C(C)C → C=CC(=C)[Si](C)(F)C(C)C: -54 ± 3, 196 ± 3
- N=C=C=C=C1CN1 → N=C=C=C1CC1=N: -21 ± 2, 145 ± 9
- C/N=C(\C=N)NCN → CN(CN)C(=N)C=N: 6 ± 2, 257 ± 2
- C=C(CO)C(C)(Cl)SC → CSC/C(CO)=C(\C)Cl: -10 ± 3, 206 ± 3
- FC(F)c1cccs1 → F/C=C1\SC=CC1F: 110 ± 2, 286 ± 2
- C=C=COC(C)(C)C → C=C(C=O)C(C)(C)C: -138 ± 1, 278 ± 1
- C=NC(N)SC(C)(C)C → CC(C)(C)SC/N=C/N: -52 ± 3, 168 ± 3